Computed reactions and barriers (gas phase, no zero-point energy; reactants and products apart; closed-shell steps only; machine-learned potential, ±0.03 eV)

reactant: CC1=[CH:1][CH:2]1[SiH3].SCCC[CH:4]=[CH2:3]
product: CC1=[C:2]([SiH3])[CH:1]1[CH2:3][CH2:4]CCCS
bonds: broken C2–H5; formed C1–C3, H5–C4
barrier: 0.95 eV
reaction energy: -1.45 eV

* * *

reactant: CSC(=O)C[N+:1](C)([CH3:2])[BH-:3](C)C
product: CSC(=O)C[N:1](C)[B:3](C)C.[CH4:2]
bonds: broken N1–C2, B3–H4; formed C2–H4
barrier: 3.44 eV
reaction energy: -1.10 eV

* * *

reactant: CC[C:3](CCl)([C:2](=C=[CH2:1])ON)[CH3:4]
product: CC[C:3](CCl)=[CH2:4].NO[C:2]#C[CH3:1]
bonds: broken C2–C3, C4–H5; formed C1–H5
barrier: 2.96 eV
reaction energy: 1.47 eV

* * *

reactant: C=C(C)[C@H:1]([C@@H](C)CC)[CH2:2][Cl:3]
product: C=C(C)[C:1](C(C)CC)=[CH2:2].[ClH:3]
bonds: broken C1–H4, C2–Cl3; formed Cl3–H4
barrier: 2.50 eV
reaction energy: 0.61 eV

reactant: CC[C@@H:3]([C@H:2](CCl)C(C)=[CH2:1])[CH3:4]
product: CC([CH3:1])=[CH:2]CCl.CC[CH:3]=[CH2:4]
bonds: broken C2–C3, C4–H5; formed C1–H5
barrier: 2.56 eV
reaction energy: 0.96 eV